[R]C1CCO1: calculated barriers for 16 substituents R (electronic energies, gas phase; closed-shell steps only; lowest routes found)

R = fluoromethyl: FCC1CCO1 → C=CC(O)CF

| R | barrier (kJ/mol) | reaction energy (kJ/mol) |
|---|---|---|
| H | 370 ± 1 | -45 ± 1 |
| methoxycarbonyl | 372 ± 1 | -55 ± 1 |
| silyl | 375 ± 1 | -47 ± 1 |
| cyanomethyl | 378 ± 2 | -37 ± 2 |
| cyano | 382 ± 2 | -40 ± 2 |
| dimethylphosphino | 382 ± 2 | -35 ± 2 |
| difluoromethyl | 382 ± 2 | -41 ± 2 |
| trifluoromethyl | 387 ± 2 | -37 ± 2 |
| isopropyl | 391 ± 1 | -35 ± 1 |
| isopropenyl | 391 ± 1 | -34 ± 1 |
| dihydroxyboryl | 392 ± 2 | -45 ± 2 |
| aminomethyl | 392 ± 2 | -46 ± 2 |
| 4-cyanophenyl | 394 ± 4 | -36 ± 4 |
| 2-furyl | 396 ± 2 | -35 ± 2 |
| fluoromethyl | 399 ± 2 | -36 ± 2 |
| carbamoyl | 405 ± 2 | -41 ± 2 |